Computed reactions and their energies (electronic energies, gas phase; relative to separate molecules; from a machine-learned potential, ±0.8 kcal/mol)

C[C:1](NCCl)=[O:2].O=C(Br)CN[OH:3]>>C[C:1](NCCl)([OH:2])[O:3]NCC(=O)Br
broken O3–H4; formed C1–O3, O2–H4
ΔE = 0.7 kcal/mol

CC(=O)[NH:1]CCl.ONC[C:3](Br)=[O:2]>>CC(=O)[N:1](CCl)[C:3](Br)(CNO)[OH:2]
broken N1–H4; formed N1–C3, H4–O2
ΔE = -2.3 kcal/mol